Isomers, calculated energies in kJ/mol (gas phase, electronic energies; best shapes found; machine-learned potential, ±3 kJ/mol)

C#CCCC1NN(C)S1 < C#CCCC([S-])/[NH+]=N/C < C#CCCC1N/S1=N\C < C#CCCC1N/S1=N/C
0, 11, 36, 38

---

CC(O)(F)/C=C1/SC1=O < CC(O)(F)C#CC(=O)S < CC(O)(F)C#CC(O)=S < CC1(F)OC1=C=C(O)S
0, 27, 31, 171